Loss of methylamine: 6 computed examples (gas phase, electronic energies; products apart; closed-shell steps only)

barrier, reaction energy in kJ/mol
CCC(N)(CO)NC>>CCC(=N)CO.CN  208 ± 2  +58 ± 2
NCOCO>>CN.O=CO  264 ± 2  -21 ± 1
NCOCc1ccc(Cl)cc1>>CN.O=Cc1ccc(Cl)cc1  274 ± 3  +29 ± 3
NCOCB(O)O>>CN.O=CB(O)O  283 ± 2  +62 ± 2
CNO[SiH2]C(N)CN>>CN.CNO[SiH2]C=N  293 ± 9  +97 ± 2
COC(N)C(C)(C)CS>>CC(C)(C=O)CS.CN  316 ± 3  +47 ± 3